Addition, calculated barrier and reaction energy (gas phase, electronic energies; relative to separate molecules; closed-shell steps only)

(barrier, reaction energy; eV)
CC(=O)O.O=C(O)CCCl | CC(O)(O)OC(=O)CCCl | 0.55 ± 0.03 | +0.08 ± 0.03
C/C(O)=C(\N)Cl.CCC(Cl)=C=O | CC/C(Cl)=C(/O)C(C)(O)C(=N)Cl | 0.65 ± 0.04 | -1.11 ± 0.04
C#N.O=C(O)CBr | N=COC(=O)CBr | 0.99 ± 0.02 | -0.14 ± 0.02
C#CCC(=O)O.C=CO | C#CCC(=O)OC(C)O | 1.01 ± 0.02 | -0.86 ± 0.02
C=P.O=C(O)CC(=O)O | O=C(O)CC(=O)OCP | 1.25 ± 0.03 | -0.60 ± 0.03
C#[N+][O-].O=C(O)C[N+](=O)[O-] | O=[N+]=CON([O-])CC(=O)O | 1.29 ± 0.09 | +0.96 ± 0.09
CC(=O)O.F | CC(O)(O)F | 1.42 ± 0.02 | +0.04 ± 0.02
F.O=C(O)CCCl | OC(O)(F)CCCl | 1.43 ± 0.02 | -0.02 ± 0.02
C#CCCC(=O)O.NN | [CH-]=C(CCC(=O)O)[NH2+]N | 1.48 ± 0.03 | +1.10 ± 0.03
CC(C)(C)CC(=O)O.F | CC(C)(C)CC(O)(O)F | 1.50 ± 0.03 | +0.14 ± 0.03
C#CCC(=O)O.CCO | C#CCC(O)(O)OCC | 1.57 ± 0.02 | -0.14 ± 0.02
CS.O=C(O)Cc1ccncc1 | CSC(O)(O)Cc1ccncc1 | 1.67 ± 0.04 | +0.06 ± 0.04
O=C(O)C[SiH3].c1c[nH]cn1 | O=C(C[SiH3])OC1CNC=N1 | 1.67 ± 0.03 | +0.21 ± 0.03
N.O=C(O)CCC(=O)O | NC(O)(O)CCC(=O)O | 1.73 ± 0.03 | +0.12 ± 0.03
CN(C)CC(=O)O.c1ccoc1 | CN(C)CC(=O)OC1CC=CO1 | 1.77 ± 0.04 | +0.02 ± 0.04
C=CO.O=C(O)CCc1ccccc1 | CC(O)O/C(O)=C\Cc1ccccc1 | 1.96 ± 0.02 | +0.24 ± 0.02
C=CO.O=C(O)Cc1ccncc1 | O=CC[C@H]1C=NC=C[C@@H]1CC(=O)O | 2.00 ± 0.04 | 0.00 ± 0.04
O=CCC(=O)O.c1c[nH]cn1 | O=CCC(O)(O)C1C=NC=N1 | 2.04 ± 0.03 | +0.56 ± 0.03
CC(=O)CCC(=O)O.c1c[nH]cn1 | CC(=O)CCC(O)(O)C1C=NC=N1 | 2.13 ± 0.04 | +0.71 ± 0.04
F.O=C(O)Cc1ccc(C(F)(F)F)cc1 | O=C(O)CC1=C[C@H](F)[C@@H](C(F)(F)F)C=C1 | 2.74 ± 0.05 | +0.89 ± 0.05
COCCC(=O)O.P | COCCC(O)OP | 3.19 ± 0.03 | -0.02 ± 0.02
C#CCCC(=O)O.C#N | N=CC#CCCC(=O)O | 3.38 ± 0.03 | -0.47 ± 0.03
C=CCC(=O)O.NN | CC(CC(=O)O)NN | 3.39 ± 0.02 | -1.06 ± 0.02
C#N.O=C(O)CC1CCC1 | N=CC(C(=O)O)C1CCC1 | 3.87 ± 0.03 | -0.30 ± 0.03
C=P(C)(C)C.COCCC(=O)O | COCC(C[PH](C)(C)C)C(=O)O | 4.02 ± 0.04 | +0.18 ± 0.04